Calculated reaction path (electronic energies, gas phase; from a machine-learned potential, ±0.8 kcal/mol)

N#COC1(F)CC1 → C=C(F)CN=C=O

11
reactant, positions in Å
N -2.8 0.2 1.5
C -1.9 0.6 1.0
O -0.8 1.1 0.4
C 0.3 0.3 0.3
F 0.9 0.3 1.5
C 0.3 -0.9 -0.5
C 1.1 0.3 -0.9
H -0.7 -1.2 -1.0
H 0.8 -1.8 -0.1
H 2.1 0.2 -0.8
H 0.7 0.9 -1.7

11
transition state, 46.8 kcal/mol above the reactant
N 0.6 2.3 -1.0
C -0.2 2.0 -0.2
O -1.0 1.5 0.6
C -0.5 -0.3 0.0
F -1.6 -0.5 -0.7
C 0.7 -0.1 -0.7
C -0.1 -1.2 1.0
H 1.6 0.1 -0.1
H 0.8 -0.4 -1.7
H -0.7 -2.1 1.1
H 0.7 -1.0 1.6

11
product, -32.8 kcal/mol relative to the reactant
N 0.0 1.7 -0.5
C -0.7 2.1 0.3
O -1.5 2.7 1.0
C -0.2 -0.8 -0.2
F -1.3 -0.9 -0.9
C 0.7 0.4 -0.7
C 0.1 -1.6 0.8
H 1.6 0.4 -0.2
H 0.9 0.2 -1.8
H -0.6 -2.4 1.0
H 1.0 -1.5 1.3

Changing bonds at start, saddle and product (Å; atoms numbered as listed): O3–C4 1.41, 1.90, 3.86; C6–C7 1.54, 2.13, 2.52; N1–C6 3.79, 2.46, 1.45


C=CC[C@H]1N[C@@H]1c1ccco1 → C=CC[CH-]/[NH+]=C/c1ccco1 (ring opening)

22
reactant, positions in Å
C -0.6 0.2 -0.3
N 0.2 -0.8 -0.9
C 0.8 0.0 0.1
C -1.0 1.4 -1.1
C -2.0 1.2 -2.1
C -1.8 1.3 -3.4
C 1.1 -0.7 1.4
C 0.9 -2.0 1.8
C 1.4 -2.0 3.2
C 1.8 -0.8 3.5
O 1.6 0.1 2.4
H -1.4 -0.2 0.4
H 0.5 -0.5 -1.8
H 1.5 0.8 -0.2
H -1.4 2.2 -0.4
H -0.1 1.8 -1.6
H -3.0 0.8 -1.8
H -2.6 1.1 -4.2
H -0.9 1.7 -3.8
H 0.6 -2.8 1.2
H 1.5 -2.9 3.8
H 2.2 -0.3 4.3

22
transition state, 36.6 kcal/mol above the reactant
C -1.2 0.7 -0.2
N -0.2 -0.2 -0.4
C 0.7 0.2 0.5
C -1.7 1.6 -1.2
C -2.0 0.9 -2.5
C -1.4 1.0 -3.6
C 1.2 -0.6 1.5
C 0.9 -1.9 1.9
C 1.8 -2.2 3.0
C 2.5 -1.1 3.2
O 2.2 -0.1 2.4
H -1.7 0.6 0.8
H 0.0 -0.6 -1.3
H 1.1 1.3 0.5
H -2.5 2.2 -0.9
H -0.9 2.3 -1.5
H -2.9 0.2 -2.4
H -1.7 0.4 -4.5
H -0.6 1.7 -3.7
H 0.2 -2.5 1.4
H 1.8 -3.2 3.5
H 3.3 -0.9 3.9

22
product, +16.6 kcal/mol relative to the reactant
C -1.4 1.7 -0.0
N -0.4 0.9 0.3
C 0.4 0.8 1.4
C -2.0 1.6 -1.4
C -2.1 0.2 -1.9
C -1.3 -0.3 -2.8
C 1.2 -0.3 1.6
C 1.2 -1.6 1.0
C 2.3 -2.3 1.6
C 2.9 -1.4 2.5
O 2.2 -0.2 2.5
H -1.7 2.5 0.7
H -0.3 0.1 -0.4
H 0.3 1.6 2.1
H -3.0 2.1 -1.4
H -1.3 2.2 -2.1
H -2.9 -0.4 -1.5
H -1.4 -1.3 -3.1
H -0.5 0.3 -3.3
H 0.5 -2.0 0.4
H 2.6 -3.3 1.4
H 3.7 -1.4 3.1

Changing bonds at start, saddle and product (Å; atoms numbered as listed): C1–C3 1.49, 2.11, 2.44


CS(=O)(=O)[C@H]1N[C@@H]1C1CCC1 → CS(=O)([O-])=C/[NH+]=C\C1CCC1 (ring opening)

24
reactant, positions in Å
C -1.0 -0.1 0.2
N 0.0 -0.2 1.2
C 0.3 -0.8 -0.1
S -2.4 -1.2 0.3
C -3.5 -0.3 1.4
O -2.0 -2.4 1.0
O -3.0 -1.3 -1.0
C 1.3 -0.1 -0.9
C 2.8 -0.2 -0.5
C 2.9 1.3 -1.0
C 1.4 1.5 -0.9
H -1.2 0.9 -0.2
H -0.2 -1.0 1.9
H 0.3 -1.8 -0.1
H -3.0 -0.1 2.3
H -3.8 0.6 0.9
H -4.4 -1.0 1.5
H 1.2 -0.4 -2.0
H 3.4 -0.9 -1.0
H 2.9 -0.2 0.6
H 3.6 2.0 -0.4
H 3.3 1.3 -2.0
H 1.1 1.8 0.1
H 0.9 2.0 -1.6

24
transition state, 44.3 kcal/mol above the reactant
C -1.1 0.4 0.8
N 0.0 -0.0 1.6
C 0.6 -0.8 0.6
S -2.1 -0.8 0.1
C -3.7 -0.4 0.8
O -1.8 -2.1 0.6
O -2.3 -0.6 -1.3
C 1.2 -0.3 -0.6
C 2.8 -0.4 -0.7
C 2.8 1.0 -1.4
C 1.3 1.2 -0.8
H -1.3 1.4 0.6
H -0.0 -0.3 2.6
H 0.7 -1.9 0.9
H -3.7 -0.5 1.9
H -3.9 0.7 0.6
H -4.4 -1.0 0.4
H 0.8 -0.8 -1.5
H 3.2 -1.2 -1.2
H 3.2 -0.3 0.3
H 3.5 1.7 -1.1
H 2.7 0.9 -2.5
H 1.4 1.8 0.2
H 0.6 1.7 -1.4

24
product, +24.0 kcal/mol relative to the reactant
C -1.1 0.9 1.1
N -0.1 0.1 1.7
C 0.8 -0.7 1.2
S -2.0 0.3 -0.2
C -3.7 0.2 0.5
O -1.6 -1.1 -0.5
O -2.1 1.2 -1.3
C 1.2 -0.8 -0.2
C 2.7 -0.9 -0.5
C 2.6 0.1 -1.7
C 1.3 0.6 -1.0
H -1.5 1.6 1.7
H -0.1 0.2 2.7
H 1.4 -1.2 2.0
H -3.7 -0.5 1.3
H -4.0 1.2 0.8
H -4.3 -0.2 -0.3
H 0.6 -1.5 -0.8
H 3.1 -1.9 -0.7
H 3.3 -0.5 0.3
H 3.4 0.8 -1.8
H 2.4 -0.5 -2.6
H 1.5 1.4 -0.4
H 0.4 0.8 -1.7

Changing bonds at start, saddle and product (Å; atoms numbered as listed): C1–C3 1.48, 2.05, 2.45